Computed reactions and their energies (electronic energies, gas phase; relative to separate molecules; products apart, ions in contact; closed-shell steps only; machine-learned potential)

Reactant: O=CSC1=C(Cl)CC1
Product: C=C(Cl)C(=C)SC=O
Reaction energy: -17 ± 2 kJ/mol

Reactant: O=CSC1=C(Cl)CC1
Product: O=CC1(Cl)CCC1=S
Reaction energy: 2 ± 2 kJ/mol

Reactant: O=CSC1=C(Cl)CC1
Product: S=COC1=C(Cl)CC1
Reaction energy: 56 ± 2 kJ/mol

Reactant: O=CSC1=C(Cl)CC1
Product: C=O.S=C1[C@@H]2C[C@]12Cl
Reaction energy: 225 ± 2 kJ/mol

Reactant: CCC1(Br)C=C=C(C)OC1
Product: C=O.CC#C/C=C(/Br)CC
Reaction energy: 25 ± 3 kJ/mol

Reactant: CCC1(Br)C=C=C(C)OC1
Product: CCc1ccc(C)[o+]c1.[Br-]
Reaction energy: -107 ± 3 kJ/mol

Reactant: CCC1(Br)C=C=C(C)OC1
Product: CC#CCC(Br)(C=O)CC
Reaction energy: -94 ± 3 kJ/mol

Reactant: CCC1(Br)C=C=C(C)OC1
Product: Br.C/C=C1\C=C=C(C)OC1
Reaction energy: 96 ± 3 kJ/mol

Reactant: CCC1(Br)C=C=C(C)OC1
Product: CC=C=CC(Br)(C=O)CC
Reaction energy: -84 ± 3 kJ/mol

Reactant: C[C@@]12C[C@@H]1COC(F)=N2
Product: C=CC/C(C)=N/C(=O)F
Reaction energy: -54 ± 3 kJ/mol

Reactant: C[C@@]12C[C@@H]1COC(F)=N2
Product: CC1=N[C@@]2(F)C[C@@H]1CO2
Reaction energy: -41 ± 3 kJ/mol

Reactant: C[C@@]12C[C@@H]1COC(F)=N2
Product: C/C(=N/C(=O)F)C1CC1
Reaction energy: -30 ± 3 kJ/mol

Reactant: C[C@@]12C[C@@H]1COC(F)=N2
Product: CC1=NC(F)OCC=C1
Reaction energy: -1 ± 3 kJ/mol

Reactant: CSC([SiH3])(SN)C(Br)=C=O
Product: CS/C([SiH3])=C(/Br)C(=O)SN
Reaction energy: -61 ± 3 kJ/mol

Reactant: CSC([SiH3])(SN)C(Br)=C=O
Product: CSC(=S)C(Br)=C=O.N[SiH3]
Reaction energy: -73 ± 3 kJ/mol

Reactant: CSC([SiH3])(SN)C(Br)=C=O
Product: CS[C@@]1([SiH3])[C@@H](Br)C([O-])=S1#[NH+]
Reaction energy: 100 ± 3 kJ/mol

Reactant: CSC([SiH3])(SN)C(Br)=C=O
Product: CSC([SiH2]SN)C(Br)=C=O
Reaction energy: -74 ± 3 kJ/mol

Reactant: CSC([SiH3])(SN)C(Br)=C=O
Product: CS[C@@]1(SN)[SiH2]C(=O)[C@@H]1Br
Reaction energy: -36 ± 3 kJ/mol

Reactant: CCCC(CC)(C[SiH3])[SiH2]S
Product: CCCC(CC)C[SiH3].[SiH2]=S
Reaction energy: 100 ± 3 kJ/mol

Reactant: CCCC(CC)(C[SiH3])[SiH2]S
Product: C=C.CCC(C)(C[SiH3])[SiH2]S
Reaction energy: 99 ± 3 kJ/mol

Reactant: CCCC(CC)(C[SiH3])[SiH2]S
Product: CC/C(=C/[SiH3])[SiH2]S.CCC
Reaction energy: 76 ± 3 kJ/mol

Reactant: C/C=C\C=C=C=C(C)C
Product: C=C/C=C\C=C=C(C)C
Reaction energy: -29 ± 2 kJ/mol

Reactant: C/C=C\C=C=C=C(C)C
Product: CC=C=CC#CC(C)C
Reaction energy: 38 ± 2 kJ/mol

Reactant: N#COC(=O)F.O=C(Cl)NO
Product: N=C=O.O=C(F)O/C(Cl)=[NH+]\[O-]
Reaction energy: -2 ± 3 kJ/mol

Reactant: N#COC(=O)F.O=C(Cl)NO
Product: N=C(OC(=O)F)O/C(Cl)=N\O
Reaction energy: -44 ± 3 kJ/mol

Reactant: N#COC(=O)F.O=C(Cl)NO
Product: O=C(/N=C(\Cl)OC(=O)F)NO
Reaction energy: -95 ± 3 kJ/mol

Reactant: N#COC(=O)F.O=C(Cl)NO
Product: N#COC(O)(F)N(O)C(=O)Cl
Reaction energy: -2 ± 3 kJ/mol

Reactant: N#COC(=O)F.O=C(Cl)NO
Product: F.N#COC(=O)ONC(=O)Cl
Reaction energy: -24 ± 3 kJ/mol

Reactant: N#COC(=O)F.O=C(Cl)NO
Product: N#COC(O)(F)O/C(Cl)=N\O
Reaction energy: 32 ± 3 kJ/mol

Reactant: CC1=C=CNOCP1C
Product: C=O.CC1=P(C)=C1C=N
Reaction energy: -86 ± 3 kJ/mol

Reactant: CC1=C=CNOCP1C
Product: C/C(=C\C=N)P(C)C=O
Reaction energy: -254 ± 3 kJ/mol

Reactant: C=C=C(N)N=C(C)C
Product: C=C/C(N)=N\C(=C)C
Reaction energy: -88 ± 2 kJ/mol

Reactant: C=C=C(N)N=C(C)C
Product: C=C1C(N)=NC1(C)C
Reaction energy: -73 ± 2 kJ/mol

Reactant: C=C=C(N)N=C(C)C
Product: C=C=C(N)NC(=C)C
Reaction energy: 24 ± 2 kJ/mol

Reactant: CC(=O)SC=N
Product: CC(=O)NC=S
Reaction energy: -58 ± 2 kJ/mol

Reactant: CC(=O)SC=N
Product: C=C=O.NC=S
Reaction energy: 87 ± 2 kJ/mol

Reactant: CC(=O)SC=N
Product: CC(=S)OC=N
Reaction energy: 36 ± 2 kJ/mol

Reactant: CC(=O)SC=N
Product: C=C(O)SC=N
Reaction energy: 82 ± 2 kJ/mol

Reactant: C=C[C@@H](C)[C@@](C)(C=C)C(=C)C
Product: C=C(C)/C(C)=C/CC/C=C\C
Reaction energy: -35 ± 2 kJ/mol

Reactant: C=C[C@@H](C)[C@@](C)(C=C)C(=C)C
Product: C=C(C)/C(C)=C/C.C=C=CC
Reaction energy: 108 ± 2 kJ/mol

Reactant: C[C@@H]1CCC[Si@H]1N
Product: C[C-]1CCC[SiH]1[NH3+]
Reaction energy: 248 ± 2 kJ/mol

Reactant: C[C@@H]1CCC[Si@H]1N
Product: CCCC(C)[SiH]=N
Reaction energy: 173 ± 2 kJ/mol

Reactant: C[C@@H]1CCC[Si@H]1N
Product: CCCC/C=[SiH]\N
Reaction energy: 171 ± 2 kJ/mol

Reactant: C[C@@H]1CCC[Si@H]1N
Product: CCC/C(C)=[SiH]/N
Reaction energy: 174 ± 2 kJ/mol

Reactant: C[C@@H]1CCC[Si@H]1N
Product: CCCC/C=[SiH]/N
Reaction energy: 174 ± 2 kJ/mol